Easiest reactions found, calculated (electronic energies, gas phase; reactants and products apart; closed-shell steps only; from a machine-learned potential, ±3 kJ/mol)

{
  "reactant": "C=NC(S)(OC)C(=C)C",
  "reactions_kj_mol": [
    {
      "product": "C=[NH+]C([S-])(OC)C(=C)C",
      "barrier": 119,
      "reaction_energy": 71,
      "type": "[1,3] hydrogen shift"
    },
    {
      "product": "C=NC(=S)C(=C)C.CO",
      "barrier": 143,
      "reaction_energy": 23,
      "type": "loss of methanol"
    },
    {
      "product": "C=NC(S)=C(C)C.C=O",
      "barrier": 194,
      "reaction_energy": 29,
      "type": "loss of formaldehyde"
    },
    {
      "product": "C=C(C)/C(S)=N\\C.C=O",
      "barrier": 197,
      "reaction_energy": 26,
      "type": "loss of formaldehyde"
    },
    {
      "product": "C=NC1(OC)SC1(C)C",
      "barrier": 225,
      "reaction_energy": -42
    },
    {
      "product": "C#CC.C/N=C(\\S)OC",
      "barrier": 251,
      "reaction_energy": 87
    },
    {
      "product": "C=C1CCNC1(S)OC",
      "barrier": 267,
      "reaction_energy": -65
    }
  ]
}

---

{
  "reactant": "CNC(C)(C)P.O=C1CNNS1",
  "reactions_kj_mol": [
    {
      "product": "CNC(C)(C)POC1CNNS1",
      "barrier": 284,
      "reaction_energy": -58,
      "type": "addition"
    }
  ]
}

---

{
  "reactant": "CN1C[C@@H]2C3=CCN=C3O[C@@]21N",
  "reactions_kj_mol": [
    {
      "product": "C=C=C1C(=N)O[C@@]2(N)[C@@H]1CN2C",
      "barrier": 530,
      "reaction_energy": 83
    }
  ]
}

---

{
  "reactant": "C=C(C#N)CCC(C)BC",
  "reactions_kj_mol": [
    {
      "product": "CB1[C@@H](C)CC[C@@]1(C)C#N",
      "barrier": 36,
      "reaction_energy": -110
    },
    {
      "product": "C=C=C=N.C=CC(C)BC",
      "barrier": 344,
      "reaction_energy": 279
    },
    {
      "product": "CB[C@@H]1CC[C@@](C)(C#N)C1",
      "barrier": 401,
      "reaction_energy": -68
    }
  ]
}